Computed reactions, easiest found (gas phase, no zero-point energy; reactants and products apart; closed-shell steps only; machine-learned potential)

reaction, barrier, reaction energy (kJ/mol)
CNC(=O)C(C)Cl -> C/N=C(/O)C(C)Cl | 208 ± 2 | 71 ± 2
CNC(=O)C(C)Cl -> C=CC(=O)NC.Cl | 236 ± 2 | 84 ± 2
CNC(=O)C(C)Cl -> CN/C(O)=C(/C)Cl | 276 ± 2 | 108 ± 2
CNC(=O)C(C)Cl -> COC(=N)C(C)Cl | 312 ± 2 | 74 ± 2
CNC(=O)C(C)Cl -> CCCl.CN=C=O | 372 ± 2 | 80 ± 2
CNC(=O)C(C)Cl -> C=N.CC(Cl)[C]O | 451 ± 2 | 376 ± 2
CC(C)([SiH3])C1=NOCNC1 -> CC(C)([SiH3])C(=N)CNC=O | 222 ± 9 | -193 ± 3
CC(C)([SiH3])C1=NOCNC1 -> C=NC/C(=N\O)C(C)(C)[SiH3] | 282 ± 3 | 37 ± 3
CC(C)([SiH3])C1=NOCNC1 -> C=NCC(N=O)C(C)(C)[SiH3] | 288 ± 3 | 111 ± 3
C=NN1CC1C.N=C1CCNS1 -> CC1CN1NCNC1=CCNS1 | 168 ± 4 | -22 ± 4
C=NC(=C)/N=C(S)\C(N)=N\C -> C=[NH+]C(=C)/N=C([S-])\C(N)=N\C | 52 ± 3 | 48 ± 3
C=NC(=C)/N=C(S)\C(N)=N\C -> C=N/C(C)=N/C(=S)/C(N)=N/C | 77 ± 3 | -53 ± 3
C/C=N/C(C)(C)OC(O)=S -> C=C(C)/N=C/C.O=C(O)S | 99 ± 3 | 41 ± 3
C/C=N/C(C)(C)OC(O)=S -> C/C=N/C(C)(C)OC(=O)S | 110 ± 3 | -33 ± 3
C/C=N/C(C)(C)OC(O)=S -> C/C=N/C(C)(C)O.O=C=S | 176 ± 3 | -42 ± 3
C/C=N/C(C)(C)OC(O)=S -> C=C(C)OC(O)=S.CC=N | 301 ± 3 | 102 ± 3
ClC1OCCO1 -> O=COCCCl | 249 ± 2 | -51 ± 2
ClC1OCCO1 -> OCCO[C]Cl | 307 ± 2 | 196 ± 2
ClC1OCCO1 -> C1CO1.O=CCl | 325 ± 2 | 135 ± 2
ClC1OCCO1 -> CC=O.O=CCl | 334 ± 2 | 25 ± 2
ClC1OCCO1 -> C1O[C@@H]2O[C@H]12.Cl | 344 ± 2 | 216 ± 2